Calculated reaction energies (electronic energies, gas phase; reactants and products apart; closed-shell steps only)

Start: CC(=O)CCBr.Oc1ccccc1
- C[C@@](O)(CCBr)[C@H]1C=CC=CC1=O: ΔE 5.3 ± 0.9 kcal/mol
- C/C(=C/CBr)OC1(O)C=CC=CC1: ΔE 25.2 ± 0.9 kcal/mol

---

Start: N#CCBr.Oc1ccccc1
- N=C(CBr)C1C=CC=CC1=O: ΔE 7.6 ± 0.8 kcal/mol
- OC1=C[C@@H]2C=C[C@H]1C(CBr)=N2: ΔE 19.7 ± 0.8 kcal/mol
- O=C1C=CC=CC1/N=C/CBr: ΔE 16.0 ± 0.8 kcal/mol
- OC1(N=C=CBr)C=CC=CC1: ΔE 37.6 ± 0.8 kcal/mol
- OC1=CC(N=C=CBr)CC=C1: ΔE 37.9 ± 0.8 kcal/mol
- N#CC(Br)C1(O)C=CCC=C1: ΔE 10.7 ± 0.8 kcal/mol
- OC1=CCC(N=C=CBr)C=C1: ΔE 39.3 ± 0.8 kcal/mol
- O[C@@H]1C=CC=C[C@H]1N=C=CBr: ΔE 43.5 ± 0.8 kcal/mol
- N=C(CBr)C1C=CC=C=C1O: ΔE 60.5 ± 0.8 kcal/mol

---

Start: CC#CCBr.Oc1ccccc1
- C/C=C(\CBr)C1C=CC=CC1=O: ΔE -18.2 ± 0.8 kcal/mol
- C=C=C(CBr)C1CC=CC=C1O: ΔE 9.6 ± 0.8 kcal/mol
- CC(=C=CBr)C1(O)C=CC=CC1: ΔE 12.9 ± 0.9 kcal/mol
- CC#C[C@@H](Br)[C@H]1C=C[C@H](O)C=C1: ΔE 13.5 ± 0.8 kcal/mol

---

Start: NC(=O)CBr.Oc1ccccc1
- NC(O)(CBr)Oc1ccccc1: ΔE 4.2 ± 0.8 kcal/mol
- N[C@@](O)(CBr)[C@H]1C=CC=CC1=O: ΔE 17.4 ± 0.9 kcal/mol
- N[C@@](O)(CBr)[C@@H]1C=CC=CC1=O: ΔE 16.6 ± 0.8 kcal/mol
- N/C(O)=C\Br.O=C1C=CCC=C1: ΔE 40.3 ± 0.9 kcal/mol
- N=C(CBr)OC1(O)C=CC=CC1: ΔE 25.1 ± 0.9 kcal/mol
- N[C@@]1(CBr)O[C@H]2C=C[C@@H]1C=C2O: ΔE 37.4 ± 0.9 kcal/mol
- N=C(CBr)OC1C=CC=C(O)C1: ΔE 28.6 ± 0.8 kcal/mol
- N/C(=C/Br)OC1(O)C=CC=CC1: ΔE 41.5 ± 0.9 kcal/mol
- NC(=O)[C@@H](Br)[C@H]1C=CCC=C1O: ΔE 7.2 ± 0.8 kcal/mol
- O=C(CBr)NC1CC=CC=C1O: ΔE 13.5 ± 0.8 kcal/mol

---

Start: C=P.CBr
- C=[PH](C)Br: ΔE -20.8 ± 0.3 kcal/mol
- CPCBr: ΔE -29.2 ± 0.3 kcal/mol
- C=PCBr.[H][H]: ΔE 10.0 ± 0.3 kcal/mol

---

Start: C=P.CC(=O)CBr
- CPO/C(C)=C/Br: ΔE -22.4 ± 0.5 kcal/mol
- C=C(CBr)OPC: ΔE -24.1 ± 0.5 kcal/mol
- CC1(CBr)CPO1: ΔE -28.5 ± 0.5 kcal/mol
- CC1(Br)CCPO1: ΔE -46.2 ± 0.5 kcal/mol
- C=C(C)OPCBr: ΔE -23.2 ± 0.5 kcal/mol
- C=POC(C)CBr: ΔE -26.9 ± 0.5 kcal/mol

---

Start: C=P.SCBr
- CPSCBr: ΔE -40.7 ± 0.3 kcal/mol
- PCSCBr: ΔE -25.3 ± 0.3 kcal/mol
- SCCPBr: ΔE -45.9 ± 0.4 kcal/mol
- C=PSCBr.[H][H]: ΔE -4.5 ± 0.3 kcal/mol
- CPC(S)Br: ΔE -30.0 ± 0.3 kcal/mol

---

Start: C=P.COCBr
- COCCPBr: ΔE -41.9 ± 0.4 kcal/mol
- CCPOCBr: ΔE -43.3 ± 0.4 kcal/mol
- COC(Br)CP: ΔE -28.3 ± 0.4 kcal/mol
- COCPCBr: ΔE -22.5 ± 0.4 kcal/mol

---

Start: C=CCCBr.C=P
- CPC/C=C/CBr: ΔE -31.3 ± 0.5 kcal/mol
- PCC/C=C/CBr: ΔE -26.0 ± 0.5 kcal/mol
- PCC/C=C\CBr: ΔE -25.1 ± 0.5 kcal/mol
- C=PCCCCBr: ΔE -27.7 ± 0.5 kcal/mol
- BrCCC1CCP1: ΔE -30.6 ± 0.5 kcal/mol
- C=PC(C)CCBr: ΔE -28.8 ± 0.5 kcal/mol
- CPC[C@@H]1C[C@H]1Br: ΔE -21.9 ± 0.5 kcal/mol
- C=CCCCPBr: ΔE -42.8 ± 0.5 kcal/mol
- BrCC1CCPC1: ΔE -47.7 ± 0.5 kcal/mol

---

Start: C=P.CP(C)CBr
- C=[PH](Br)CP(C)C: ΔE -19.0 ± 0.5 kcal/mol

---

Start: C=P.Nc1ccc(CBr)cc1
- NC1=C[C@@H]2CP[C@H]1C=C2CBr: ΔE -9.6 ± 0.8 kcal/mol
- NC1=CC(CP)/C(=C\Br)C=C1: ΔE 6.1 ± 0.8 kcal/mol
- C=PC1CC(N)=CC=C1CBr: ΔE 1.7 ± 0.8 kcal/mol
- C=P[C@@H]1C=C(N)C=C[C@H]1CBr: ΔE 7.2 ± 0.8 kcal/mol
- NC1=CCC(CBr)=CC1C=P: ΔE 6.9 ± 0.8 kcal/mol

---

Start: C=P.FC(F)(F)CBr
- C=[PH](Br)CC(F)(F)F: ΔE -19.0 ± 0.6 kcal/mol
- CPC(Br)C(F)(F)F: ΔE -27.7 ± 0.6 kcal/mol